Easiest reactions found, calculated (gas phase, no zero-point energy; relative to separate molecules; machine-learned potential, ±0.03 eV)

Start: Br.N=C=NCc1cccs1

| product | reaction energy (eV) | barrier (eV) | kind |
|---|---|---|---|
| N/C(Br)=N/Cc1cccs1 | -0.88 | 0.20 | addition |
| N=C=NCC1=C[CH-]C[S+]1Br | 0.69 | 0.95 | addition |
| N=C=NCC1=CC(Br)CS1 | -0.08 | 0.96 | addition |
| N=C=NC[C@H]1C=C[C@H](Br)S1 | 0.02 | 1.23 | addition |
| N=C=NCC1=CCC(Br)S1 | -0.03 | 1.26 | addition |
| N=C=NC[C@H]1SC=C[C@@H]1Br | 0.00 | 1.33 | addition |